Computed reactions and their energies (electronic energies, gas phase; relative to separate molecules; from a machine-learned potential, ±2 kcal/mol)

{
  "reactant": "CC1(N=S)CC1.O=C=C1CP1",
  "reactions_kcal_mol": [
    {
      "product": "CC1(NSC(=O)C2=PC2)CC1",
      "reaction_energy": -40,
      "type": "addition"
    },
    {
      "product": "CC1(N2S[PH]23CC3=C=O)CC1",
      "reaction_energy": -15,
      "type": "[2+1] cycloaddition"
    }
  ]
}